Isomers by computed energy, kcal/mol (electronic energies, gas phase; best shapes found; ±0.6 kcal/mol)

COP(=O)(OC)OCS  0.0
COP1(O)(OC)OC1S  45.5
COP1(O)(OCS)CO1  50.3

COP(=O)(OC)OC[SiH3]  0.0
CO[PH]1(OC)OC[SiH2]O1  9.0
COP1(OC)(O[SiH3])CO1  21.4
COP1(O)(OC[SiH3])CO1  48.2

CCN(CCCC=O)P(O)Cl  0.0
CCN(CCCC(=O)Cl)PO  13.7
CCN(CC/C=C(/O)Cl)PO  32.6

CC(C)=C(Cl)C=C=NCO  0.0
CC(C)=C(Cl)C#CNCO  10.4
CC(C)C(Cl)=C=C=NCO  14.4